[1,2] shift of a group, calculated barrier (electronic energies, gas phase; machine-learned potential)

barrier in kJ/mol
N#CCC1([O-])C=CC(=O)C(CF)=C1 → N#CCC1C(=O)C=CC([O-])=C1CF: 38 ± 4
NP(F)C(=O)N1OS1 → NP(F)/C([O-])=S1#[N+]O\1: 158 ± 3
C/C(N)=C/N1CCS1 → C/C(N)=C/N=S1CC1: 164 ± 9
COC(N)(C=S)CO → COC([S-])C(=[NH2+])CO: 93 ± 2
C=C1CC/C1=N\C(C)=N/ON → C=C1CC/C1=N\C(C)=N/[NH2+][O-]: 123 ± 9
CSC1C(=O)NC([O-])=C1C → CSC1(C)C=C([O-])NC1=O: 201 ± 3
N/C=C1\COC1(N)N=S → N/C=C1\COC(N)=[N+]1[S-]: 56 ± 9
CC1(BCF)CCCO1 → CC1=[O+]CCC[BH-]1CF: 52 ± 3
CC1CCCN(F)P1C → CC1CCCN=P1(C)F: 87 ± 3